Isomers by computed energy, kcal/mol (gas phase, no zero-point energy; best shapes found)

N#CC(=C=C(O)Cl)CF  0.0
N#CC1(O)C/C1=C(\F)Cl  5.2 ± 0.6
N#CC(O)(C#CCl)CF  10.2 ± 0.6
N#CC1(CF)O/C1=C/Cl  10.6 ± 0.6

---

OC1CC=COC1  0.0
C=C1CC(O)CO1  1.5 ± 0.3
C=C1CC(CO)O1  18.1 ± 0.3
C#CCC(O)CO  26.6 ± 0.3

---

C[C@@H](O)[C@@H](O)c1ccc(N)cc1  0.0
NC1=C[C@H]2C[C@@H](O)[C@@H](O)C2=CC1  20.0 ± 0.8
C[C@@H](O)[C@@H](O)C1=CCC(=N)C=C1  28.4 ± 0.8

---

CO[C@@]1(C)[C@H](S)CCN1C  0.0
C/N=C(/C)C(S)CCOC  13.0 ± 0.7
CCN(C)C(C)(C=S)OC  22.6 ± 0.7